Calculated reactions (gas phase, electronic energies; relative to separate molecules; closed-shell steps only)

From C=CC(C)(C(=C)O)C(=O)F

| product | barrier (eV) |
|---|---|
| C/C=C(\C)C(=O)F.C=C=O | 1.87 ± 0.03 |
| C=CC1(C)C(=C)OC1=O.F | 1.93 ± 0.03 |
| C=C[C@]1(C)C(=C)O[C@@]1(O)F | 2.42 ± 0.03 |
| C=CC(C)(C(C)=O)C(=O)F | 2.55 ± 0.03 |
| CC1(C(=O)F)CCCC1=O | 2.73 ± 0.09 |
| C#CO.C/C=C(\C)C(=O)F | 3.29 ± 0.03 |

From C=C=NC1C=C1.ClCBr

| product | barrier (eV) |
|---|---|
| C/C(=N/C1C=C1)C(Cl)Br | 2.20 ± 0.03 |
| ClCC/C(Br)=N/C1C=C1 | 2.40 ± 0.03 |

From CC(=N)SCO.CN=C(F)F

| product | barrier (eV) |
|---|---|
| C=NC(F)(F)NC(C)SCO | 1.86 ± 0.04 |
| C=NC(F)(F)C(C)(N)SCO | 1.98 ± 0.03 |
| CNC(F)(F)OCSC(C)=N | 2.02 ± 0.03 |

From C=C1[C@H](N)C[C@H]2[C@H](C)[C@@]12O

| product | barrier (eV) |
|---|---|
| C/C=C/CC(N)C(C)=C=O | 2.45 ± 0.03 |
| C=C1C(=O)[C@@H](C)CC[C@H]1N | 2.96 ± 0.03 |
| C=C1C(=O)[C@H](CC)C[C@H]1N | 3.06 ± 0.03 |
| C=C(C=N)C1(O)[C@@H](C)[C@@H]1C | 4.30 ± 0.03 |

From C[C@H](N)C(=N)[C@@H]1CCON1

| product | barrier (eV) |
|---|---|
| CC(N)/C(N)=C1/CCON1 | 3.10 ± 0.03 |
| CCN.N#CC1CCON1 | 4.30 ± 0.03 |

From C[C@H]1OC(=O)C(=O)S[C@H]1O

| product | barrier (eV) |
|---|---|
| CC(C=O)OC(=O)C(O)=S | 1.74 ± 0.03 |
| C[C@H]1OC(=O)S[C@H]1O.[C-]#[O+] | 1.93 ± 0.03 |
| CC(C=O)OC(=O)C(=O)S | 2.25 ± 0.03 |
| C=CC(O)SC(=O)C(=O)O | 2.44 ± 0.03 |

From C=C(C(C)C)C(C)C(C)=O

| product | barrier (eV) |
|---|---|
| C/C=C(/C)C(C)C.C=C=O | 2.82 ± 0.02 |
| C=C(/C(C)=C(\C)O)C(C)C | 3.06 ± 0.02 |
| CC1=C(C)C(C(C)C)CO1 | 3.09 ± 0.02 |
| C/C=C(/C)O.C=C=C(C)C | 3.17 ± 0.02 |
| C=C1[C@H](C)[C@@](C)(O)C[C@H]1C | 3.41 ± 0.02 |
| CC(C)=C1CO[C@H](C)[C@H]1C | 3.62 ± 0.02 |
| C.C=C(C(C)=C=O)C(C)C | 3.79 ± 0.02 |
| C=C(CC)C(C)C.C=C=O | 3.88 ± 0.02 |

From CC(C)(C)[Cl+]CS

| product | barrier (eV) |
|---|---|
| C[Cl+]C(C)(C)CS | 3.53 ± 0.03 |